Lowest calculated barriers found (gas phase, no zero-point energy; products apart; closed-shell steps only)

CN(C)CNC(=O)CC(C)(C)C

| product | barrier (kJ/mol) | reaction energy (kJ/mol) |
|---|---|---|
| C=C(C)C.C=C(O)NCN(C)C | 296 ± 4 | 203 ± 4 |

---

CO/C(SC)=C(\C)C(C)O

| product | barrier (kJ/mol) | reaction energy (kJ/mol) |
|---|---|---|
| C/C=C(/C)C(O)(OC)SC | 280 ± 3 | -7 ± 3 |
| COC(=S)C(C)(C)C(C)O | 330 ± 9 | -77 ± 3 |
| C/C=C(\OC)SC.CC=O | 347 ± 3 | 61 ± 3 |
| C.CO/C(SC)=C(\C)C=O | 369 ± 3 | 30 ± 3 |

---

COCc1cc(=O)[nH]c(=O)[nH]1

| product | barrier (kJ/mol) | reaction energy (kJ/mol) |
|---|---|---|
| COCc1cc(O)nc(=O)[nH]1 | 186 ± 3 | 50 ± 3 |
| COCc1cc(=O)[nH]c(O)n1 | 199 ± 3 | 47 ± 3 |
| C=C1CC(=O)NC(=O)N1.C=O | 242 ± 3 | 84 ± 3 |
| COCC(=N)C=C=O.N=C=O | 279 ± 3 | 245 ± 3 |
| COCC1=NC(=O)NC(=O)C1 | 368 ± 3 | 68 ± 3 |
| COCC1=CC(=O)[NH2+]C([O-])=N1 | 369 ± 3 | 189 ± 3 |

---

C=CCC(=O)NCc1ccccc1

| product | barrier (kJ/mol) | reaction energy (kJ/mol) |
|---|---|---|
| C=CC/C(O)=N\Cc1ccccc1 | 203 ± 4 | 61 ± 4 |
| O=C1CCCN1Cc1ccccc1 | 334 ± 9 | -71 ± 4 |

---

O=c1cc(Oc2ccccc2)[nH]c(=O)[nH]1

| product | barrier (kJ/mol) | reaction energy (kJ/mol) |
|---|---|---|
| O=c1cc(Oc2ccccc2)[nH]c(O)n1 | 221 ± 4 | 78 ± 4 |
| N=C(C=C=O)Oc1ccccc1.N=C=O | 296 ± 4 | 223 ± 4 |
| O=C1C=C(Oc2ccccc2)N=C([O-])[NH2+]1 | 344 ± 4 | 166 ± 4 |
| O=C1CC(Oc2ccccc2)=[NH+]C([O-])=N1 | 354 ± 4 | 150 ± 4 |
| O=C1CC(Oc2ccccc2)=NC(=O)N1 | 370 ± 4 | 32 ± 4 |

---

C=C1NC/C(=N\O)N1C

| product | barrier (kJ/mol) | reaction energy (kJ/mol) |
|---|---|---|
| C=C1NCC(N[O-])=[N+]1C | 241 ± 3 | 69 ± 3 |
| CC1=NC/C(=N\O)N1C | 250 ± 3 | -48 ± 3 |
| C=C=NC/C(=N\O)NC | 334 ± 3 | 102 ± 3 |

---

N/C=C(\CC=O)SCF

| product | barrier (kJ/mol) | reaction energy (kJ/mol) |
|---|---|---|
| N=C[C@@]1(SCF)C[C@H]1O | 109 ± 3 | 72 ± 3 |
| C=C(C=N)SCF.C=O | 271 ± 3 | 137 ± 3 |
| N=CC(CC=O)SCF | 292 ± 3 | 14 ± 3 |

---

N#CCCC(=O)NC[SiH3]

| product | barrier (kJ/mol) | reaction energy (kJ/mol) |
|---|---|---|
| N#CCCC1NC[SiH2]O1 | 211 ± 3 | -66 ± 3 |
| N#CC/C=C(/O)NC[SiH3] | 271 ± 3 | 117 ± 3 |
| N=C1CC/C(=N/C[SiH3])O1 | 329 ± 3 | 56 ± 3 |
| N=C=CCC(=O)NC[SiH3] | 401 ± 3 | 123 ± 3 |

---

C#CC(NC)/C(C)=C/CC

| product | barrier (kJ/mol) | reaction energy (kJ/mol) |
|---|---|---|
| C=C=C/C(C)=C/CC.C=N | 202 ± 3 | 43 ± 3 |
| C=C1C(/C(C)=C/CC)N1C | 367 ± 3 | 7 ± 3 |

---

S/C=C1/NCCCO1

| product | barrier (kJ/mol) | reaction energy (kJ/mol) |
|---|---|---|
| SCC1=NCCCO1 | 204 ± 2 | -55 ± 2 |
| C=CCOC(=N)CS | 281 ± 9 | 6 ± 2 |
| OCCCN=C=CS | 306 ± 2 | 83 ± 2 |
| C=CCO/C(N)=C\S | 321 ± 2 | 64 ± 2 |
| C=N/C(=C/S)OCC | 463 ± 2 | 57 ± 2 |

---

CS(=O)CNC(=O)COc1ccccc1

| product | barrier (kJ/mol) | reaction energy (kJ/mol) |
|---|---|---|
| C[S+](O)[CH-]NC(=O)COc1ccccc1 | 226 ± 4 | 131 ± 4 |
| [CH2-][S+]1CNC(O)(COc2ccccc2)O1 | 242 ± 4 | 148 ± 4 |

---

O=C(O)CNC(=O)CCc1ccccc1

| product | barrier (kJ/mol) | reaction energy (kJ/mol) |
|---|---|---|
| CCc1ccccc1.O=C=NCC(=O)O | 377 ± 4 | 79 ± 4 |